Calculated reactions, lowest barriers found (gas phase, no zero-point energy; products apart; closed-shell steps only)

reaction, barrier, reaction energy (kcal/mol)
C[C@H]1C[C@@H](F)C[C@@H]2N[C@H]12 >> C[C@H]1C=CC[C@@H]2N[C@H]12.F  60.9 ± 0.6  13.5 ± 0.6
C[C@H]1C[C@@H](F)C[C@@H]2N[C@H]12 >> C[C@@H]1CC(=N)C[C@H](F)C1  64.5 ± 2.1  -19.6 ± 0.6
C[C@H]1C[C@@H](F)C[C@@H]2N[C@H]12 >> CC1=C[C@@H](N)C[C@H](F)C1  70.5 ± 0.6  -12.9 ± 0.6
C=C1C([SiH3])=N[C@H](Cl)[C@@H]1O >> OC1C=NC([SiH3])=C1CCl  44.3 ± 0.6  2.9 ± 0.7
C=C1C([SiH3])=N[C@H](Cl)[C@@H]1O >> OC1C/C1=C([SiH3])/N=C/Cl  68.5 ± 0.7  37.3 ± 0.6
C=C1C([SiH3])=N[C@H](Cl)[C@@H]1O >> CC1=C([SiH3])N=C(Cl)C1O  75.1 ± 0.6  -1.4 ± 0.7
C=C1C([SiH3])=N[C@H](Cl)[C@@H]1O >> C=C=C([SiH3])NC(Cl)C=O  78.2 ± 0.7  23.8 ± 0.6
C=C1C([SiH3])=N[C@H](Cl)[C@@H]1O >> C=C(C=O)/C([SiH3])=N\CCl  91.9 ± 0.7  17.9 ± 0.6
CN1COC1(Cl)N(S)CO >> CN(CO)/C(Cl)=[N+](\[S-])CO  28.6 ± 0.7  -11.8 ± 0.7
CN1COC1(Cl)N(S)CO >> C/N=C(\Cl)N(S)CO.C=O  33.0 ± 0.7  2.9 ± 0.7
CN1COC1(Cl)N(S)CO >> C=[N+](C)C([O-])(Cl)N(S)CO  36.7 ± 0.7  -2.1 ± 0.7
CN1COC1(Cl)N(S)CO >> CN(CCl)C(=O)N(S)CO  37.9 ± 0.7  -41.7 ± 0.7
CN1COC1(Cl)N(S)CO >> C=NC.O=C(Cl)N(S)CO  39.3 ± 0.7  -9.4 ± 0.7
CN1COC1(Cl)N(S)CO >> C=O.CN1COC1(Cl)NS  51.7 ± 0.7  17.8 ± 0.7
CC1=C([SiH3])C(C)CO1 >> CC(=O)C([SiH3])=C(C)C  66.8 ± 0.6  2.4 ± 0.6
CC1=C([SiH3])C(C)CO1 >> C=C(C)C([SiH3])C(C)=O  69.7 ± 0.6  2.9 ± 0.6
CC(=O)C(C)(C)/C=C1/CSN1 >> CC(=O)C(C)(C)C1SCC1=N  32.4 ± 2.1  -24.5 ± 0.8
CC(=O)C(C)(C)/C=C1/CSN1 >> CC(=O)/N=C(\C=C(C)C)CS  40.7 ± 2.2  -25.8 ± 0.8
CC(=O)C(C)(C)/C=C1/CSN1 >> CC(=O)C(C)(C)/C=C1/[CH-]S[NH2+]1  74.2 ± 0.8  44.7 ± 0.8
CC(=O)C(C)(C)/C=C1/CSN1 >> C.CC1(C)C=C2CSN2C1=O  75.5 ± 0.8  -2.8 ± 0.8
CC1=C(Cl)N2OC2C1=O >> Cc1c(Cl)ncoc1=O  14.6 ± 2.1  -68.2 ± 0.6
C=C=C(C)OC(C)(N)OC >> C=CC(C)=O.COC(C)=N  25.0 ± 0.7  -20.7 ± 0.7
C=C=C(C)OC(C)(N)OC >> C=C=C(C)O.COC(C)=N  38.5 ± 0.7  4.9 ± 0.7
C=C=C(C)OC(C)(N)OC >> C=C=C(C)OC(C)=N.CO  52.8 ± 0.7  12.1 ± 0.7
C=C=C(C)OC(C)(N)OC >> C=C=C(C)OC(=C)OC.N  75.8 ± 0.7  23.2 ± 0.7
CS[C@H](C(=N)[C@H](C)S)C(C)C >> CSC(/C(N)=C(/C)S)C(C)C  65.7 ± 0.8  2.2 ± 0.8